Calculated reactions, lowest barriers found (electronic energies, gas phase; reactants and products apart; closed-shell steps only)

CC(F)C(C)(C)CS

| product | barrier (kcal/mol) | reaction energy (kcal/mol) |
|---|---|---|
| C=CC(C)(C)CS.F | 59.0 ± 0.6 | 16.3 ± 0.6 |
| C=S.CC(C)C(C)F | 80.3 ± 0.6 | 26.9 ± 0.6 |

C=CNC(F)C1=C(C)CS1

| product | barrier (kcal/mol) | reaction energy (kcal/mol) |
|---|---|---|
| C=CNC(F)C(=S)C(=C)C | 30.2 ± 0.7 | 0.4 ± 0.7 |
| C=C/N=C\C1=C(C)CS1.F | 42.7 ± 0.7 | 13.8 ± 0.7 |
| C=C/N=C/C1=C(C)CS1.F | 47.4 ± 0.7 | 10.1 ± 0.7 |

C[C@@H]1CPN(O)[C@@H]1N

| product | barrier (kcal/mol) | reaction energy (kcal/mol) |
|---|---|---|
| C[C@@H]1CP=N[C@@H]1N.O | 46.4 ± 0.6 | -25.8 ± 0.6 |
| CC1CPN=C1N.O | 55.9 ± 0.6 | -40.1 ± 0.6 |
| CC(C=N)CPNO | 60.7 ± 0.6 | 11.4 ± 0.6 |
| CC(CN)C/P=N/O | 63.8 ± 0.6 | 12.7 ± 0.6 |

N=C/N=C\Cl

| product | barrier (kcal/mol) | reaction energy (kcal/mol) |
|---|---|---|
| C#N.C#N.Cl | 39.3 ± 0.4 | 12.0 ± 0.3 |
| Cl.[C-]#[N+]C=N | 40.6 ± 0.3 | 21.4 ± 0.3 |
| C#N.N=CCl | 63.1 ± 0.4 | 7.1 ± 0.4 |

C=C(F)C=C=C(C)C(N)O

| product | barrier (kcal/mol) | reaction energy (kcal/mol) |
|---|---|---|
| C=C(F)C=C=C(C)C=O.N | 40.2 ± 0.7 | 7.0 ± 0.7 |
| C=C(F)CC#CC.NC=O | 43.0 ± 0.7 | 2.1 ± 0.7 |
| C=C(F)C=C=C(C)C=N.O | 55.0 ± 0.7 | 13.1 ± 0.7 |
| C=C(F)C=C=CC.NC=O | 62.5 ± 0.8 | 1.8 ± 0.7 |
| C=C(F)/C=C/C(C)=C(\N)O | 63.6 ± 0.7 | -21.8 ± 0.7 |
| C=C(F)/C=C\C(=C)C(N)O | 72.9 ± 0.7 | -7.4 ± 0.7 |

C#CC1C=CO1.CC(N)(O)CBr

| product | barrier (kcal/mol) | reaction energy (kcal/mol) |
|---|---|---|
| C#C[C@@H]1C[C@H](O[C@](C)(N)CBr)O1 | 43.0 ± 0.8 | -27.0 ± 0.8 |

FC1C=CN1

| product | barrier (kcal/mol) | reaction energy (kcal/mol) |
|---|---|---|
| N=C/C=C/F | 23.9 ± 0.4 | -17.7 ± 0.3 |
| FC1=[NH+][CH-]C1 | 62.4 ± 0.4 | 32.8 ± 0.3 |
| C1=CN=C1.F | 67.4 ± 0.3 | 42.8 ± 0.4 |
| F[C@@H]1[C@H]2CN12 | 73.9 ± 0.4 | 12.6 ± 0.3 |

BC(CN)C(=S)SC#CC=C

| product | barrier (kcal/mol) | reaction energy (kcal/mol) |
|---|---|---|
| NCC1[BH2-]C(C2=CC2)=[S+]C1=S | 30.8 ± 0.9 | 20.0 ± 0.8 |